Isomers, calculated energies in kcal/mol (electronic energies, gas phase; best shapes found; ±0.7 kcal/mol)

CC/C(C)=C/C(F)(F)CC  0.0
C/C=C(\F)[C@@H](F)[C@H](C)CC  8.7
C/C=C(/C)C(F)(CC)CF  11.4
CC[C@@]1(C)[C@H](F)[C@]1(F)CC  19.6